Calculated reaction energies (gas phase, no zero-point energy; from a machine-learned potential, ±0.03 eV)

reaction, reaction energy (eV)
C#C/C(O)=C(/CC)C(C)S>>CC[C@@H]1C(O)=C=CS[C@H]1C  -0.09
C#C/C(O)=C(/CC)C(C)S>>CC[C@@H]1C(O)=C=CS[C@@H]1C  -0.08